Computed reactant, transition state and product (gas phase, no zero-point energy; from a machine-learned potential, ±2 kJ/mol)

C=C=C1CC(S)C1 → C=CC(=C)CC=S

Start (Å)
C -1.220 -1.099 2.388
C -0.605 -0.750 1.285
C 0.008 -0.406 0.190
C 1.335 0.276 -0.107
C 0.762 0.640 -1.505
S 0.232 2.356 -1.679
C -0.392 -0.374 -1.278
H -1.848 -0.400 2.925
H -1.115 -2.098 2.791
H 2.155 -0.441 -0.177
H 1.628 1.106 0.531
H 1.409 0.451 -2.357
H -0.507 2.382 -0.561
H -1.396 -0.031 -1.516
H -0.201 -1.327 -1.773

Saddle point (Å), 156 kJ/mol above the start
C -1.370 -0.097 2.062
C -0.715 0.184 0.940
C 0.147 -0.605 0.107
C 1.498 -0.093 -0.070
C 0.666 0.557 -1.388
S 0.026 2.157 -1.294
C -0.275 -0.732 -1.313
H -1.978 0.656 2.539
H -1.316 -1.071 2.525
H 2.235 -0.764 -0.494
H 1.887 0.587 0.679
H 1.378 0.432 -2.198
H -0.779 1.214 0.454
H -1.329 -0.594 -1.518
H 0.169 -1.549 -1.872

Product (Å), -73 kJ/mol from the start
C -0.888 0.120 2.208
C -0.651 0.431 0.931
C 0.199 -0.354 0.024
C 1.286 -1.019 0.435
C 0.305 0.977 -2.033
S -0.624 2.186 -2.564
C -0.184 -0.310 -1.440
H -1.515 0.746 2.824
H -0.470 -0.770 2.658
H 1.876 -1.602 -0.258
H 1.612 -0.978 1.463
H 1.390 1.078 -2.057
H -1.132 1.304 0.501
H -1.262 -0.387 -1.570
H 0.300 -1.139 -1.961

Bond lengths, start to saddle to product (Å; atoms in order): C4-C5 1.55, 1.69, 3.32; S6-H13 1.34, 2.14, 3.23; C2-H13 3.64, 1.14, 1.08